Lowest calculated barriers found (electronic energies, gas phase; products apart; ±3 kJ/mol)

Reactant: C#CC(C)N(C)C(=C)F
Product: CC=C=CC/C(F)=N\C
Reaction energy: -60 kJ/mol
Barrier: 140 kJ/mol

Reactant: C#CC(C)N(C)C(=C)F
Product: C#CC=C.C/N=C(/C)F
Reaction energy: 33 kJ/mol
Barrier: 203 kJ/mol

Reactant: C#CC(C)N(C)C(=C)F
Product: C#CC=C.C/N=C(\C)F
Reaction energy: 37 kJ/mol
Barrier: 216 kJ/mol

Reactant: C#CC(C)N(C)C(=C)F
Product: C=C=CC.C=NC(=C)F
Reaction energy: 59 kJ/mol
Barrier: 219 kJ/mol


Reactant: O/C=C\S/N=C(/S)CF
Product: O/C=C\SNC(=S)CF
Reaction energy: -52 kJ/mol
Barrier: 118 kJ/mol

Reactant: O/C=C\S/N=C(/S)CF
Product: O=CCS/N=C(/S)CF
Reaction energy: -15 kJ/mol
Barrier: 297 kJ/mol

Reactant: O/C=C\S/N=C(/S)CF
Product: O[C@@H](F)[C@H]1CC(S)=NS1
Reaction energy: -120 kJ/mol
Barrier: 318 kJ/mol